Calculated relative energies of isomers, kcal/mol (electronic energies, gas phase; best shapes found; machine-learned potential, ±0.6 kcal/mol)

isomer,energy
C[SiH2]SC1(C/C=C\N)CC1,0
CC/C(=C/C=C\N)SC[SiH3],15
N/C=C\CC1(SC[SiH3])CC1,25

isomer,energy
C=CC(=N)Cl,0
ClC1=CCN1,25
Cl/C=C1/CN1,34
ClC1=[NH+][CH-]C1,55

isomer,energy
CN[C@]1(CBr)OC[C@@H](C)C1=O,0
C/N=C(\CBr)C(=O)C(C)CO,5
C=N/C(CBr)=C(/O)C(C)CO,16
C/N=C(CBr)/C(O)=C(\C)CO,16

isomer,energy
CC/C(C)=C\C#N,0
C=C/C(C)=C\C=N,20
CC1=CC(=N)C1C,24
C/C=C(\C)C=C=N,26
C/C=C(\C)C#CN,39
C/C=C(\C)C1C=N1,47
CC1=C(C)C1C=N,47

isomer,energy
CC(Cl)/C(CCl)=C(/O)S,0
OC(S)/C(=C\CCl)CCl,8
O[C@H](S)[C@@]1(CCl)C[C@H]1Cl,14

isomer,energy
CC(=O)C(=O)CS,0
CC1(O)SCC1=O,4
C=C(O)C(=O)CS,5
C=C(O)C1(O)CS1,19
O=C1CC1(O)CS,37

isomer,energy
C=C/C(C(C)=O)=C(\C)F,0
C=C1O/C(=C/C)C1(C)F,20
C=C[C@]12O[C@@]1(C)[C@]2(C)F,53

isomer,energy
CN1CC=NNC1=C=C=S,0
CN1CC=NN=C1C=C=S,4
CSC#CC1=NCC=NN1,6
C[NH+]1CC=NN=C1C#C[S-],37
CN1C[C]NNC1=C=C=S,42

isomer,energy
C=C/C(N)=C(/C)C(C)=O,0
C=CC(=N)/C(C)=C(/C)O,2
C=C=C(N)/C(C)=C(/C)O,24
C=C1[C@H](N)[C@@]1(C)C(C)=O,26
CC(=O)C1(C)C(C)=C1N,28
C#C/C(N)=C(\C)C(C)O,30

isomer,energy
CSCOC=O,0
OC1CSCO1,3
O=CCSCO,10
O/C=C/SCO,18